Computed reactions, easiest found (electronic energies, gas phase; relative to separate molecules; products apart, ions in contact; closed-shell steps only; from a machine-learned potential)

# CS(=O)(=O)OCCC(F)F

| product | barrier (kcal/mol) | reaction energy (kcal/mol) | kind |
|---|---|---|---|
| C=CC(F)F.CS(=O)(=O)O | 45.7 ± 0.7 | 17.6 ± 0.7 |  |
| C=S(=O)(O)OCCC(F)F | 70.5 ± 0.7 | 49.0 ± 0.7 | [1,3] hydrogen shift |
| CS(=O)(=O)OC/C=C\F.F | 70.7 ± 0.7 | 23.1 ± 0.7 | loss of hydrogen fluoride |
| CS(=O)(=O)OCC[C]F.F | 83.7 ± 0.7 | 78.0 ± 0.7 | loss of hydrogen fluoride |

---

# CN(CO)C(C)(O)C#N

| product | barrier (kcal/mol) | reaction energy (kcal/mol) | kind |
|---|---|---|---|
| C#N.CC(=O)N(C)CO | 34.5 ± 0.6 | -1.6 ± 0.6 | loss of hydrogen cyanide |
| C=O.CNC(C)(O)C#N | 46.1 ± 0.7 | 19.8 ± 0.6 | loss of formaldehyde |
| CN1COC(=N)C1(C)O | 68.2 ± 0.7 | -6.1 ± 0.7 |  |

---

# C=C(P)C(=S)C(=O)O

| product | barrier (kcal/mol) | reaction energy (kcal/mol) | kind |
|---|---|---|---|
| C=C([PH-])C(=S)C(O)=[OH+] | 43.3 ± 2.1 | 30.6 ± 2.1 | [1,5] hydrogen shift |
| C=C(P)C=S.O=C=O | 73.5 ± 0.6 | -9.7 ± 0.6 | loss of carbon dioxide |
| C=C(PO)C(=S)C=O | 80.8 ± 0.6 | 1.9 ± 0.6 |  |

---

# O=NC1CC2=C1C(=O)C2

| product | barrier (kcal/mol) | reaction energy (kcal/mol) | kind |
|---|---|---|---|
| C=C1CC(N=O)C1=C=O | 20.8 ± 0.6 | -29.2 ± 0.6 | ring opening |
| C=C1CC(=O)/C1=C/N=O | 22.6 ± 0.6 | -36.5 ± 2.1 | ring opening |
| C=C1CC(=O)/C1=C\N=O | 26.3 ± 2.1 | -34.2 ± 2.1 | ring opening |
| O=NC1=C2[C@@]3(C1)C[C@@]23O | 56.6 ± 0.6 | 43.1 ± 0.6 |  |

---

# COC12C=NCN1C2

| product | barrier (kcal/mol) | reaction energy (kcal/mol) | kind |
|---|---|---|---|
| COC1=CNC=NC1 | 51.6 ± 0.6 | -20.4 ± 0.6 |  |
| COC1=CN=CNC1 | 53.7 ± 0.6 | -21.3 ± 0.6 |  |
| COC1=CNCN=C1 | 70.9 ± 0.6 | -13.4 ± 0.6 |  |
| [C-]#[N+]CN1CC1OC | 79.0 ± 0.6 | 20.7 ± 0.6 |  |
| C1O[C@@]23CN2CN[C@@H]13 | 83.2 ± 0.6 | 14.7 ± 0.6 |  |

---

# CCOS(C)(=O)=O.NO

| product | barrier (kcal/mol) | reaction energy (kcal/mol) | kind |
|---|---|---|---|
| CCOS(C)(=O)(O)ON | 42.0 ± 0.6 | 35.3 ± 0.6 | addition |
| CCOS(C)(=O)=O.[NH3+][O-] | 45.6 ± 0.7 | 24.5 ± 0.6 | hydrogen shift, carried by another molecule |
| CCOS(C)(=O)(O)NO | 52.6 ± 0.7 | 41.5 ± 0.7 | addition |
| CCO.CS(=O)(=O)NO | 57.5 ± 0.6 | 5.7 ± 0.6 |  |

---

# CS[C@@H]1S[C@]1(C)Br

| product | barrier (kcal/mol) | reaction energy (kcal/mol) | kind |
|---|---|---|---|
| Br.C=C1SC1SC | 46.0 ± 0.5 | 25.8 ± 0.5 | loss of hydrogen bromide |
| CSC(C)(Br)C=S | 51.2 ± 2.1 | -0.1 ± 0.5 |  |
| CS/C(S)=C(/C)Br | 51.7 ± 2.1 | 0.3 ± 0.5 |  |
| C=C(Br)C(S)SC | 59.9 ± 0.5 | 4.6 ± 0.5 |  |

---

# C=C(N)C1NO1.S=C1CC=NO1

| product | barrier (kcal/mol) | reaction energy (kcal/mol) | kind |
|---|---|---|---|
| CC(=[NH2+])C1NO1.[S-]c1ccno1 | 14.7 ± 0.8 | -10.0 ± 0.8 | hydrogen transfer between molecules |
| C[C@@](N)(Sc1ccno1)[C@@H]1NO1 | 14.9 ± 0.8 | -27.7 ± 0.8 | addition |
| N=C(C[C@@]1(S)CC=NO1)[C@@H]1NO1 | 15.8 ± 0.8 | -13.9 ± 0.8 | addition |
| N=C(CS[C@@H]1CC=NO1)[C@H]1NO1 | 27.7 ± 0.9 | -11.9 ± 0.8 | addition |